Calculated reaction energies (gas phase, no zero-point energy; reactants and products apart; closed-shell steps only; ±0.6 kcal/mol)

# C=C[C@H]1OC[C@H]1[SiH3]
  C=C/C=C/CO[SiH3]   ΔE -35.2 kcal/mol
  C=C/C=C\[SiH3].C=O   ΔE +6.4 kcal/mol
  C=CC=O.C=C[SiH3]   ΔE +1.9 kcal/mol
  C1C[C@H]2OC[C@H]2[SiH2]1   ΔE -26.0 kcal/mol
  C[C@@H]1[SiH2][C@@H]2CO[C@@H]21   ΔE -6.0 kcal/mol

# C/C=C/OCC(C)CN
  C=C(C)CN.CCC=O   ΔE +5.1 kcal/mol
  C=C(C)CO/C=C/C.N   ΔE +13.0 kcal/mol
  C[C@H]1CN[C@@H](C)COC1   ΔE -8.8 kcal/mol
  C/C=C/OCCC.C=N   ΔE +21.7 kcal/mol

# CCC(=O)CN(C)N
  C/C=C(/O)CN(C)N   ΔE +9.0 kcal/mol
  CC/C(O)=C/N(C)N   ΔE +5.3 kcal/mol

# C#CCC(=N)O.CC(=N)C#CF
  C#CCC(=O)NC(C)(N)C#CF   ΔE -24.5 kcal/mol
  CC1=C=C(F)C=C(CC(=N)O)N1   ΔE -68.7 kcal/mol
  C#C/C=C(/O)NC(C)(N)C#CF   ΔE -9.3 kcal/mol
  CC(=N)/C(C=C=CC(=N)O)=C\F   ΔE -58.0 kcal/mol
  C=C(C#CF)NC(=C)CC(=N)O   ΔE -30.3 kcal/mol
  C#CC(C(=N)O)/C(=C/F)C(C)=N   ΔE -51.5 kcal/mol

# C#CCCCl.CS
  C=C(CCCl)SC   ΔE -38.2 kcal/mol
  C#CCCSC.Cl   ΔE -4.7 kcal/mol

# BCC(C)(C)Cl.CC1=CON1Cl
  CC(C)(Cl)CBC1(C)CON1Cl   ΔE -37.7 kcal/mol